Retro-[4+2] cycloaddition, calculated barrier (gas phase, no zero-point energy; closed-shell steps only; from a machine-learned potential, ±0.6 kcal/mol)

(barrier; kcal/mol)
C[C@@H]1COC2=C[C@H]21 | C=CC.O=C1C=C1 | 27
NC1C(N[SiH3])=C=CCN1N | C#C/C(=C/N)N[SiH3].C=NN | 34
C[C@@H]1C2=C1[C@@H](N)CCO2 | C=C.CC1C(=O)/C1=C/N | 38
CC1=NCCCC1C1=[S+][BH2-]1 | C=C.C=N/C(C)=C\C1=[S+][BH2-]1 | 63
CC1=NCCOC1F | C=N/C(C)=C/F.C=O | 64
NCC1=NOPCC1 | C=C(CN)N=O.C=P | 72